Easiest reactions found, calculated (gas phase, no zero-point energy; products apart; closed-shell steps only)

Start: CC1=C=NC(=O)C(F)C1=O
  CC(=C=O)C#N.O=C=CF   ΔE = 13.6 ± 0.7 kcal/mol   barrier 16.7 ± 0.7 kcal/mol
  CC(=C=N)C(=O)C(F)=C=O   ΔE = -1.2 ± 0.7 kcal/mol   barrier 49.3 ± 0.7 kcal/mol
  CC(C#N)C(=O)C(F)=C=O   ΔE = -19.1 ± 0.7 kcal/mol   barrier 52.4 ± 0.7 kcal/mol
  C=C1C(=O)[C@@H](F)[C@]2(O)N=C12   ΔE = 27.8 ± 0.7 kcal/mol   barrier 62.5 ± 0.7 kcal/mol
  CC1=C=NC(O)=C(F)C1=O   ΔE = 6.0 ± 0.7 kcal/mol   barrier 79.6 ± 0.7 kcal/mol


Start: C[C@@H](O)C[C@@](C)(CN)CO
  C=O.C[C@@H](CN)C[C@@H](C)O   ΔE = 23.2 ± 0.7 kcal/mol   barrier 94.2 ± 0.7 kcal/mol
  C.CC(CN)(CO)CC=O   ΔE = 14.2 ± 0.7 kcal/mol   barrier 97.0 ± 0.7 kcal/mol


Start: CC[C@@H](C)[C@](Br)(C=S)CC
  C=CCC.CC/C(Br)=C\S   ΔE = 25.4 ± 0.7 kcal/mol   barrier 48.0 ± 0.7 kcal/mol
  Br.CC/C(C)=C(\C=S)CC   ΔE = 13.0 ± 0.8 kcal/mol   barrier 48.4 ± 0.7 kcal/mol
  C=CCC.CC/C(Br)=C/S   ΔE = 23.8 ± 0.7 kcal/mol   barrier 50.0 ± 0.7 kcal/mol
  Br.CCC(=C=S)C(C)CC   ΔE = 18.8 ± 0.7 kcal/mol   barrier 55.2 ± 2.1 kcal/mol
  C=C(CC)C(Br)(CC)CS   ΔE = 0.0 ± 0.7 kcal/mol   barrier 56.4 ± 0.7 kcal/mol
  CC[C@H](Br)[C@@](C)(C=S)CC   ΔE = -0.7 ± 0.7 kcal/mol   barrier 65.0 ± 0.8 kcal/mol
  CCC1C[SH+][CH-]C1(Br)CC   ΔE = 42.8 ± 0.7 kcal/mol   barrier 72.3 ± 2.1 kcal/mol


Start: C/[N+](C#CF)=[Si-]/F
  CN1C2=C(F)[Si]21F   ΔE = 5.4 ± 0.5 kcal/mol   barrier 12.8 ± 0.5 kcal/mol
  C=[N+](C#CF)[SiH-]F   ΔE = 40.1 ± 0.5 kcal/mol   barrier 55.8 ± 0.5 kcal/mol